Computed reactions, easiest found (electronic energies, gas phase; relative to separate molecules; products apart, ions in contact; closed-shell steps only; from a machine-learned potential)

**COC(C)(CCO)SC**
  C=C(CCO)SC.CO   barrier 66 ± 1 kcal/mol   reaction energy 16 ± 1 kcal/mol  (loss of methanol)
  C=CC(C)(OC)SC.O   barrier 72 ± 1 kcal/mol   reaction energy 11 ± 1 kcal/mol  (loss of water)
  CC(=S)CCO.COC   barrier 78 ± 1 kcal/mol   reaction energy 20 ± 1 kcal/mol
  C=O.COC(C)(C)SC   barrier 96 ± 1 kcal/mol   reaction energy 17 ± 1 kcal/mol  (loss of formaldehyde)
  CS[C@@](C)(O)C[C@@H](C)O   barrier 111 ± 2 kcal/mol   reaction energy -16 ± 1 kcal/mol

**CSC1=CCCN=C1**
  CSC1=CN=CCC1   barrier 44 ± 1 kcal/mol   reaction energy -3 ± 1 kcal/mol  ([1,5] hydrogen shift)
  C=C/C(=C\N=C)SC   barrier 45 ± 1 kcal/mol   reaction energy 19 ± 1 kcal/mol  (ring opening)
  CSC1=CNCC=C1   barrier 50 ± 1 kcal/mol   reaction energy 1 ± 1 kcal/mol  ([1,5] hydrogen shift)
  CSC1=CCC=[NH+][CH-]1   barrier 65 ± 1 kcal/mol   reaction energy 22 ± 1 kcal/mol  ([1,2] hydrogen shift)
  CS[C@@H]1[C@H]2CC=N[C@H]21   barrier 67 ± 1 kcal/mol   reaction energy 9 ± 1 kcal/mol
  C=[S+][C-]1C=NCCC1   barrier 77 ± 2 kcal/mol   reaction energy 26 ± 1 kcal/mol  ([1,4] hydrogen shift)
  C1=CCCN=C1.C=S   barrier 81 ± 2 kcal/mol   reaction energy 28 ± 1 kcal/mol

**C=C(OCC1CN1)SSC**
  C=S.CC(=S)OCC1CN1   barrier 40 ± 1 kcal/mol   reaction energy 17 ± 1 kcal/mol
  C=C(OC/C=[NH+]\[CH2-])SSC   barrier 54 ± 1 kcal/mol   reaction energy 19 ± 1 kcal/mol  (ring opening)
  C=C(O/C=C/CN)SSC   barrier 71 ± 1 kcal/mol   reaction energy -10 ± 1 kcal/mol
  C#CSSC.OCC1CN1   barrier 81 ± 1 kcal/mol   reaction energy 33 ± 1 kcal/mol

**C#COC(N)CN**
  C=C=O.N=CCN   barrier 14 ± 1 kcal/mol   reaction energy -13 ± 1 kcal/mol  (loss of ketene)
  C=C=O.N/C=C\N   barrier 21 ± 1 kcal/mol   reaction energy -15 ± 1 kcal/mol  (loss of ketene)
  C=C=O.N/C=C/N   barrier 27 ± 1 kcal/mol   reaction energy -11 ± 1 kcal/mol  (loss of ketene)
  NC1CNC[C]O1   barrier 71 ± 1 kcal/mol   reaction energy 12 ± 1 kcal/mol

**C1[O+]=C2[BH-]3OC132.CC(S)OCO**
  B1OC2C[O+]=C12.CC([S-])OCO   barrier 16 ± 2 kcal/mol   reaction energy 10 ± 2 kcal/mol
  C[C@@H](S)OCO[C@@]12CO[C@@H]1BO2   barrier 33 ± 1 kcal/mol   reaction energy -63 ± 1 kcal/mol

**C=CC(O)SP.CCNC(=N)F**
  CC/N=C(/F)NCCC(O)SP   barrier 51 ± 1 kcal/mol   reaction energy -14 ± 1 kcal/mol  (addition)
  CCN(CCC(O)SP)C(=N)F   barrier 69 ± 1 kcal/mol   reaction energy -23 ± 1 kcal/mol  (addition)